Calculated reactions, lowest barriers found (electronic energies, gas phase; products apart; machine-learned potential, ±0.6 kcal/mol)

**CN(C#CC(N)=O)CN**
* C=N.CN=C=CC(N)=O, reaction energy +5.0 kcal/mol; barrier 38.5 kcal/mol
* CN(C#CC(=N)O)CN, reaction energy +11.4 kcal/mol; barrier 45.2 kcal/mol  ([1,3] hydrogen shift)
* CN=C=C(CN)C(N)=O, reaction energy -20.5 kcal/mol; barrier 51.6 kcal/mol  ([1,3] shift of a group)
* C=N.CNC#CC(N)=O, reaction energy +22.0 kcal/mol; barrier 57.5 kcal/mol
* C[N+](=C=CC(=N)[O-])CN, reaction energy +30.8 kcal/mol; barrier 58.7 kcal/mol  ([1,3] hydrogen shift)
* NCN1CC1=C=C(N)O, reaction energy +37.2 kcal/mol; barrier 66.5 kcal/mol
* CN1C(=C=C(N)O)C1N, reaction energy +36.7 kcal/mol; barrier 68.0 kcal/mol


**CC(=N)[C@@]1(N)C[C@@H]1Cl**
* C=CC(=N)C(C)=N.Cl, reaction energy +3.6 kcal/mol; barrier 31.6 kcal/mol  (loss of hydrogen chloride)
* C/C(N)=C(N)/C=C/Cl, reaction energy -6.3 kcal/mol; barrier 50.0 kcal/mol
* CC(=N)C1(N)C=C1.Cl, reaction energy +39.4 kcal/mol; barrier 68.8 kcal/mol  (loss of hydrogen chloride)
* C.N#C[C@@]1(N)C[C@@H]1Cl, reaction energy +8.6 kcal/mol; barrier 102.2 kcal/mol  (loss of methane)